Computed reactions and their energies (gas phase, no zero-point energy; products apart; closed-shell steps only; machine-learned potential, ±0.03 eV)

C#CC[C@@H](C)[C@@H](C)F
1. C=C=C.C=CC(C)F; energy change +1.16 eV